Isomers by computed energy, kcal/mol (gas phase, no zero-point energy; best shapes found; ±0.7 kcal/mol)

CO/C=[S+]/CCC(F)(F)F  0.0
CO/C=[S+]/C(C)C(F)(F)F  3.4
FC(F)(F)C1CCOC[SH+]1  3.8
COC/[S+]=C/CC(F)(F)F  18.0
C[O+]1CSCC1C(F)(F)F  18.3
COC[S+]1CC1C(F)(F)F  20.5

CCP(C)N=C=O  0.0
CP1CN=C(O)C1  13.9
CP(C)CN=C=O  16.5
C=NC(=O)P(C)C  32.4
CP(C)/C=N/C=O  32.4